Calculated reactions, lowest barriers found (gas phase, no zero-point energy; reactants and products apart; closed-shell steps only; machine-learned potential, ±0.6 kcal/mol)

C=CC(Cl)OP1CC1
→ C=C=COP1CC1.Cl: ΔE = 34.3 kcal/mol; activation energy 54.4 kcal/mol  (loss of hydrogen chloride)
→ C=CC(Cl)O/P=C/C: ΔE = 0.2 kcal/mol; activation energy 65.8 kcal/mol
→ C=C=CCl.OP1CC1: ΔE = 30.9 kcal/mol; activation energy 83.0 kcal/mol
CCOC(C)=C=C(Br)C(N)=O
→ C=C.CC(=O)/C=C(\Br)C(N)=O: ΔE = -0.3 kcal/mol; activation energy 45.5 kcal/mol  (loss of ethylene)
→ C=C.CC(=O)/C=C(/Br)C(N)=O: ΔE = -0.1 kcal/mol; activation energy 46.2 kcal/mol  (loss of ethylene)
→ CCOC(C)=C=C(Br)C(=N)O: ΔE = 11.3 kcal/mol; activation energy 46.4 kcal/mol  ([1,3] hydrogen shift)
→ C=C(/C=C(/Br)C(N)=O)OCC: ΔE = -8.5 kcal/mol; activation energy 64.3 kcal/mol  ([1,3] hydrogen shift)
→ CCOC(C)=C=CBr.N=C=O: ΔE = 17.7 kcal/mol; activation energy 83.8 kcal/mol  (loss of isocyanic acid)
O=C1CC=C1F.O=C1CN=N1
→ O=C1C=C[C@]1(F)[C@]1(O)CN=N1: ΔE = -14.2 kcal/mol; activation energy 37.9 kcal/mol  (addition)
C/C(B[SiH3])=C(/O)Cl
→ CC1=C(Cl)O[SiH2]B1.[H][H]: ΔE = -11.2 kcal/mol; activation energy 31.2 kcal/mol  (loss of hydrogen)
→ CC(B[SiH3])C(=O)Cl: ΔE = -7.7 kcal/mol; activation energy 32.5 kcal/mol
→ CC(B[SiH3])=C=O.Cl: ΔE = 0.9 kcal/mol; activation energy 41.4 kcal/mol  (loss of hydrogen chloride)
N=C(CBr)C1=CCCC1
→ N/C(CBr)=C1\C=CCC1: ΔE = 0.4 kcal/mol; activation energy 73.7 kcal/mol  ([1,5] hydrogen shift)
→ N/C(=C/Br)C1=CCCC1: ΔE = 6.4 kcal/mol; activation energy 83.9 kcal/mol  ([1,3] hydrogen shift)
→ CBr.N#CC1=CCCC1: ΔE = 7.7 kcal/mol; activation energy 101.5 kcal/mol  (loss of bromomethane)
→ C1=CCCC1.N#CCBr: ΔE = 17.2 kcal/mol; activation energy 105.0 kcal/mol
NCOC(N)O.O/N=C/CSS
→ N[C@H](O)OCN[C@H](CSS)NO: ΔE = -5.3 kcal/mol; activation energy 51.4 kcal/mol  (addition)
→ NCO[C@H](N)O[C@@H](CSS)NO: ΔE = -6.1 kcal/mol; activation energy 53.7 kcal/mol  (addition)
C1=CN=CC1.CC(N)CC=O
→ C[C@H](N)CC(=O)[C@H]1C=NCC1: ΔE = -26.2 kcal/mol; activation energy 35.8 kcal/mol  (addition)
O=CC1(Cl)CNCN1
→ Cl.O=CC1=NCNC1: ΔE = 10.1 kcal/mol; activation energy 20.3 kcal/mol  (loss of hydrogen chloride)
→ C=NCN/C(Cl)=C\O: ΔE = 21.9 kcal/mol; activation energy 43.6 kcal/mol